Loss of methanol: 10 computed examples (gas phase, no zero-point energy; reactants and products apart; closed-shell steps only)

(reaction energy, barrier; kJ/mol)
C/C=C/CN(CC)OC → C/C=N\C/C=C/C.CO: -66 ± 3, 256 ± 3
C#COC(C)(N)OC → C#COC(C)=N.CO: 62 ± 2, 244 ± 2
COC/C=N\S → C=CN=S.CO: 117 ± 9, 173 ± 2
C=C(OC)C(O)(F)OC → C=C(OC)C(=O)F.CO: 35 ± 3, 201 ± 3
CO[SiH](N)C1[BH2-][S+]1OC → CO.CO[SiH](N)C1=[S+][BH2-]1: 54 ± 3, 248 ± 3
CN/N=C(\CCO)OC → C=C(/N=N/C)OC.CO: 144 ± 3, 321 ± 9
COC(N)CP → CO.N=CCP: 69 ± 2, 241 ± 2
CC(=N)N.COCNC=N → C=NC=N.CC(=N)N.CO: 101 ± 3, 93 ± 3
OCC(P)CCBr → CO.P=CCCBr: 104 ± 2, 337 ± 2
C=C(NO)OC → C=C=NO.CO: 106 ± 2, 293 ± 2